Computed reactions, easiest found (electronic energies, gas phase; reactants and products apart; machine-learned potential)

# C#CPCC12N=S1N2.C=C1[C@H]2S[C@@]12Br

| product | barrier (kJ/mol) | reaction energy (kJ/mol) |
|---|---|---|
| BrC12SC1C2CC=C=PCC12N=S1N2 | 96 ± 4 | -168 ± 4 |

# C=COC(=S)CN

| product | barrier (kJ/mol) | reaction energy (kJ/mol) |
|---|---|---|
| NCC(=S)CC=O | 222 ± 2 | -29 ± 2 |
| CC1NCC(=S)O1 | 235 ± 2 | -87 ± 2 |
| C[C@H]1OC(=S)[C@H]1N | 238 ± 2 | -32 ± 2 |
| C/C=[O+]\C([S-])=C/N | 249 ± 3 | 175 ± 9 |
| C=CO/C(S)=C\N | 261 ± 2 | 35 ± 2 |
| CC=O.NC=C=S | 272 ± 2 | 93 ± 2 |